Calculated barriers (gas phase, no zero-point energy; relative to separate molecules)

{
 "reactant": "C=C(Cl)O[C@]1(F)O[Si@H]1CC",
 "reactions_kj_mol": [
  {
   "product": "CC[SiH](CC(=O)Cl)C(=O)F",
   "barrier": 137,
   "error": 3
  },
  {
   "product": "C=C.C=C(Cl)OC1(F)O[SiH2]1",
   "barrier": 259,
   "error": 3,
   "type": "loss of ethylene"
  },
  {
   "product": "C=C(Cl)OC(O)(F)/[SiH]=C\\C",
   "barrier": 303,
   "error": 3
  }
 ]
}

---

{
 "reactant": "C1=C2CC1NCO2",
 "reactions_kj_mol": [
  {
   "product": "C=N.O=C1C=CC1",
   "barrier": 20,
   "error": 2,
   "type": "retro-[4+2] cycloaddition"
  },
  {
   "product": "C=C1C=CNCO1",
   "barrier": 62,
   "error": 2,
   "type": "ring opening"
  }
 ]
}

---

{
 "reactant": "CC1=C(Cl)[C@]2(Br)SC[C@H]1[C@@H]2Br",
 "reactions_kj_mol": [
  {
   "product": "C=S.CC1=CC(Br)C(Br)=C1Cl",
   "barrier": 165,
   "error": 3,
   "type": "retro-[4+2] cycloaddition"
  },
  {
   "product": "C=C1C(Cl)=C(Br)[C@@H](Br)[C@@H]1CS",
   "barrier": 210,
   "error": 9
  },
  {
   "product": "C[C@H]1C(Cl)=C(Br)[C@@H](Br)[C@@H]1C=S",
   "barrier": 235,
   "error": 3
  }
 ]
}

---

{
 "reactant": "C/C=C/C=S.N=CC1COC1",
 "reactions_kj_mol": [
  {
   "product": "CC(CC=S)NC=C1COC1",
   "barrier": 141,
   "error": 3,
   "type": "addition"
  }
 ]
}

---

{
 "reactant": "C#CSC(Cl)C#C",
 "reactions_kj_mol": [
  {
   "product": "S=C=CC=C=CCl",
   "barrier": 86,
   "error": 2,
   "type": "[3,3] sigmatropic shift"
  },
  {
   "product": "C#CSC=C=CCl",
   "barrier": 218,
   "error": 2,
   "type": "[1,3] shift of a group"
  }
 ]
}

---

{
 "reactant": "BC(C)=C=N.NC1OOC1=O",
 "reactions_kj_mol": [
  {
   "product": "BOOC(N)C(=O)C(C)=C=N",
   "barrier": 53,
   "error": 3
  },
  {
   "product": "BC(C)=C=NC(=O)C(N)OO",
   "barrier": 139,
   "error": 3
  }
 ]
}